Isomers by computed energy, kcal/mol (gas phase, electronic energies; best shapes found; machine-learned potential, ±0.8 kcal/mol)

O=C=C/C=C\C(=O)OC(F)(F)F < O=Cc1ccc(OC(F)(F)F)o1 < O=C=C=CCC(=O)OC(F)(F)F
0, 5, 23

C#CCOC(=O)COS(C)(=O)=O ≈ C=C=COC(=O)COS(C)(=O)=O < C#CCOC(=O)COS(=C)(=O)O < C#CCOC1(O)COS(=C)(=O)O1
0, 0, 47, 54